Lowest calculated barriers found (gas phase, no zero-point energy; products apart; machine-learned potential)

reaction, barrier, reaction energy (kcal/mol)
C=C1CCC(=O)C(C)(OC)S1>>CO/C(C)=C1\CCC(=S)CO1  46.4 ± 0.8  +21.0 ± 0.8
C=C1CCC(=O)C(C)(OC)S1>>C=C1COC(=C)C(C)(OC)S1  54.7 ± 0.8  +25.5 ± 0.8
C=C1CCC(=O)C(C)(OC)S1>>C=CC(=C)SC(C)(C=O)OC  79.2 ± 0.8  +28.9 ± 0.8
C=C1CCC(=O)C(C)(OC)S1>>C#CCCC(=O)C(C)(S)OC  91.7 ± 0.8  +34.8 ± 0.8
C=C1CCC(=O)C(C)(OC)S1>>C=C=CCC(=O)C(C)(S)OC  93.8 ± 0.8  +34.9 ± 0.8
NC(=O)C1CCN1>>N=C(O)C1CCN1  49.1 ± 0.5  +12.3 ± 0.5
NC(=O)C1CCN1>>C=C.N=CC(N)=O  65.5 ± 2.1  +14.1 ± 0.5
NC(=O)C1CCN1>>N/C(O)=C1/CCN1  69.9 ± 0.5  +28.6 ± 0.5
NC(=O)C1CCN1>>C1CNC1.N=C=O  98.9 ± 0.5  +21.9 ± 0.5